Calculated reactions, lowest barriers found (electronic energies, gas phase; products apart, ions in contact; closed-shell steps only)

From C[C@]1(F)CCC[C@@H](O)O1
- CC(O)(F)CCCC=O: barrier 48.5 ± 0.6 kcal/mol, ΔE 8.7 ± 0.6 kcal/mol
- CC1(F)CCC=CO1.O: barrier 72.0 ± 0.6 kcal/mol, ΔE 16.4 ± 0.6 kcal/mol
- C=C(F)CCCC(O)O: barrier 75.3 ± 0.6 kcal/mol, ΔE 21.8 ± 0.6 kcal/mol
- CC(O)(F)CC/C=C\O: barrier 77.6 ± 0.6 kcal/mol, ΔE 16.2 ± 0.6 kcal/mol
- C/C(F)=C/CCC(O)O: barrier 87.4 ± 0.6 kcal/mol, ΔE 19.8 ± 0.7 kcal/mol

* * *

From C/C=C(\C#N)C(C)C
- [C-]#[N+]/C(=C\C)C(C)C: barrier 59.5 ± 0.6 kcal/mol, ΔE 21.8 ± 0.6 kcal/mol
- C=CC(=C=N)C(C)C: barrier 65.7 ± 0.6 kcal/mol, ΔE 28.4 ± 0.6 kcal/mol
- CC[C@]1(C#N)C[C@@H]1C: barrier 81.8 ± 2.1 kcal/mol, ΔE 9.6 ± 0.6 kcal/mol
- C/C=C1\C(=N)C1(C)C: barrier 120.2 ± 0.6 kcal/mol, ΔE 47.9 ± 0.6 kcal/mol

* * *

From CC[C@H](O)[C@H](F)OC
- CCC(=O)COC.F: barrier 55.5 ± 0.6 kcal/mol, ΔE 9.0 ± 0.6 kcal/mol
- CC/C(O)=C/OC.F: barrier 57.1 ± 0.6 kcal/mol, ΔE 16.3 ± 0.6 kcal/mol
- C/C=C/C(F)OC.O: barrier 75.5 ± 0.6 kcal/mol, ΔE 14.5 ± 0.6 kcal/mol
- CCC(O)C=O.CF: barrier 79.9 ± 0.6 kcal/mol, ΔE 13.9 ± 0.6 kcal/mol
- CC[C@H](OC)[C@@H](O)F: barrier 81.2 ± 0.6 kcal/mol, ΔE -0.6 ± 0.6 kcal/mol
- CC/C=C(\F)OC.O: barrier 83.0 ± 0.6 kcal/mol, ΔE 17.9 ± 0.6 kcal/mol
- CC/C(O)=C\F.CO: barrier 86.8 ± 0.6 kcal/mol, ΔE 27.3 ± 0.6 kcal/mol
- CC.COC(F)C=O: barrier 92.9 ± 0.6 kcal/mol, ΔE 20.7 ± 0.6 kcal/mol

* * *

From OCC(F)C1=CCCC1
- C=O.FC=C1CCCC1: barrier 47.1 ± 0.6 kcal/mol, ΔE 23.6 ± 0.6 kcal/mol
- F.O/C=C/C1=CCCC1: barrier 65.3 ± 0.6 kcal/mol, ΔE 7.7 ± 0.6 kcal/mol
- F.OC/C=C1\C=CCC1: barrier 73.9 ± 0.7 kcal/mol, ΔE 11.4 ± 0.6 kcal/mol
- F[C@H]1CO[C@@H]2CCC[C@@H]12: barrier 75.7 ± 0.6 kcal/mol, ΔE 2.5 ± 0.6 kcal/mol
- F[C@H]1CO[C@H]2CCC[C@H]12: barrier 76.3 ± 0.6 kcal/mol, ΔE 3.8 ± 0.6 kcal/mol

* * *

From CC(C)/C=C(/N)Br
- Br.CC(C)C=C=N: barrier 33.9 ± 0.5 kcal/mol, ΔE 23.4 ± 0.5 kcal/mol
- CC(C)CC(=N)Br: barrier 62.5 ± 0.5 kcal/mol, ΔE -9.2 ± 0.5 kcal/mol
- Br.CC(C)C#CN: barrier 71.4 ± 0.5 kcal/mol, ΔE 35.0 ± 0.5 kcal/mol
- CC(C)=CC(=N)Br.[H][H]: barrier 84.4 ± 0.5 kcal/mol, ΔE 24.8 ± 0.5 kcal/mol

* * *

From SC1=CC1Br
- Br.S=C1C=C1: barrier 21.1 ± 0.4 kcal/mol, ΔE 14.1 ± 0.4 kcal/mol
- S[C]/C=C/Br: barrier 27.3 ± 0.3 kcal/mol, ΔE 16.0 ± 0.3 kcal/mol
- S=C=CCBr: barrier 54.1 ± 0.3 kcal/mol, ΔE -25.3 ± 0.3 kcal/mol
- S=C1C=C1Br.[H][H]: barrier 69.2 ± 0.4 kcal/mol, ΔE 31.1 ± 0.3 kcal/mol

* * *

From O=C(CO)SCC=S
- O=C(CO)S/C=C\S: barrier 32.4 ± 0.6 kcal/mol, ΔE -0.4 ± 0.6 kcal/mol
- C=CSOC(=S)CO: barrier 47.5 ± 0.6 kcal/mol, ΔE 25.6 ± 0.6 kcal/mol
- O/C=C1\OSCCS1: barrier 50.5 ± 0.6 kcal/mol, ΔE 19.3 ± 0.6 kcal/mol
- OC1(SCC=S)CO1: barrier 57.5 ± 0.6 kcal/mol, ΔE 28.2 ± 0.6 kcal/mol
- O=C1COSCCS1: barrier 67.1 ± 0.6 kcal/mol, ΔE 4.8 ± 0.6 kcal/mol
- OCC1OC(=S)CS1: barrier 68.6 ± 0.6 kcal/mol, ΔE -3.3 ± 0.6 kcal/mol
- O/C=C(/O)SCC=S: barrier 74.4 ± 0.6 kcal/mol, ΔE 19.5 ± 0.6 kcal/mol

* * *

From C=C(O)OC(C)(O)OCC
- CC(=O)O.CCOC(C)=O: barrier 13.7 ± 0.4 kcal/mol, ΔE -31.6 ± 0.4 kcal/mol
- C=C(O)O.CCOC(C)=O: barrier 33.5 ± 0.4 kcal/mol, ΔE -4.7 ± 0.4 kcal/mol
- C=C(O)OC(C)=O.CCO: barrier 38.4 ± 0.4 kcal/mol, ΔE 2.0 ± 0.4 kcal/mol
- C=C=O.CCOC(C)(O)O: barrier 44.6 ± 0.4 kcal/mol, ΔE 9.9 ± 0.4 kcal/mol

* * *

From C#C[C@](C)(NS)[C@@H](C)CO
- C=C=C(C)NS.C=CCO: barrier 65.1 ± 0.7 kcal/mol, ΔE 25.6 ± 0.7 kcal/mol
- C#CC(C)(NS)C(=C)C.O: barrier 72.6 ± 0.7 kcal/mol, ΔE 11.6 ± 0.7 kcal/mol
- C[C@H]1COC=C[C@]1(C)NS: barrier 84.3 ± 0.8 kcal/mol, ΔE -29.0 ± 0.7 kcal/mol

* * *

From CC/C=C(/C1=CS1)C(C)(C)F
- CC/C=C(/C=C=S)C(C)(C)F: barrier 30.8 ± 2.1 kcal/mol, ΔE -23.9 ± 0.8 kcal/mol
- CC/C=C1/C(=S)CCC1(C)F: barrier 33.2 ± 0.8 kcal/mol, ΔE -49.0 ± 0.8 kcal/mol
- CC/C=C1/[C@H](C=S)C[C@]1(C)F: barrier 41.0 ± 0.8 kcal/mol, ΔE -21.9 ± 0.8 kcal/mol
- C=C(C)/C(=C\CC)C1=CS1.F: barrier 63.0 ± 0.8 kcal/mol, ΔE 14.4 ± 0.8 kcal/mol
- CC(C)(F)/C(=C1/CS1)C1CC1: barrier 65.7 ± 0.8 kcal/mol, ΔE -12.7 ± 0.8 kcal/mol
- C/C=C\C(C1=CS1)=C(C)C.F: barrier 79.8 ± 0.8 kcal/mol, ΔE 13.3 ± 0.8 kcal/mol

* * *

From CC(C)(C)/[O+]=C/C(N)=O
- CC(C)(C)[O+]=C=C(N)O: barrier 45.2 ± 0.6 kcal/mol, ΔE 27.6 ± 0.7 kcal/mol
- CC(C)(C)/[O+]=C/C(=N)O: barrier 53.2 ± 0.6 kcal/mol, ΔE 9.5 ± 0.6 kcal/mol
- C.CC(C)=[O+]C1=C(N)O1: barrier 91.2 ± 0.6 kcal/mol, ΔE 68.7 ± 0.6 kcal/mol

* * *

From CCC1CC=CS1
- C/C=C/CCC=S: barrier 68.7 ± 2.1 kcal/mol, ΔE 19.4 ± 0.5 kcal/mol
- CC[C@H]1C[C@@H]1C=S: barrier 69.3 ± 2.1 kcal/mol, ΔE 21.4 ± 0.5 kcal/mol
- C/C=C\CCC=S: barrier 70.8 ± 2.1 kcal/mol, ΔE 20.5 ± 0.5 kcal/mol
- CCC/C=C\C=S: barrier 71.1 ± 0.5 kcal/mol, ΔE 15.7 ± 0.5 kcal/mol
- CC/C=C/CC=S: barrier 74.8 ± 0.5 kcal/mol, ΔE 19.8 ± 0.5 kcal/mol
- C1C[C@H]2C[C@@H]1CS2: barrier 104.8 ± 0.6 kcal/mol, ΔE -10.6 ± 0.5 kcal/mol